Computed reactions, easiest found (gas phase, electronic energies; products apart; closed-shell steps only)

reaction, barrier, reaction energy (kcal/mol)
O=CC1COC(=S)S1>>S=C1OCC=COS1  61.3 ± 0.6  +30.7 ± 0.6
O=CC1COC(=S)S1>>O/C=C1\COC(=S)S1  66.0 ± 0.6  +7.4 ± 0.6
O=CC1COC(=S)S1>>O=CC(=S)COC=S  75.9 ± 2.1  +22.2 ± 0.6
O=CC1COC(=S)S1>>C=C(C=O)SC(O)=S  77.0 ± 0.6  +8.0 ± 0.6
O=CC1COC(=S)S1>>[O-]C12C3COC1(S)[S+]32  83.7 ± 0.8  +20.9 ± 0.6
O=CC1COC(=S)S1>>O=CC(C=O)SC=S  84.9 ± 0.6  +14.2 ± 0.6
NB1NCCOC1=S>>C=CNB(N)C(=O)S  66.7 ± 0.6  +2.9 ± 0.6
NB1NCCOC1=S>>CC1NB(N)C(=S)O1  70.0 ± 0.6  -6.3 ± 0.6
NB1NCCOC1=S>>NB(C=S)NCC=O  70.7 ± 0.6  +15.0 ± 0.6
NB1NCCOC1=S>>NB1NCCC(=S)O1  71.7 ± 2.1  -32.5 ± 0.6
NB1NCCOC1=S>>C=CNB(N)C(O)=S  78.1 ± 0.6  +0.2 ± 0.6
NB1NCCOC1=S>>C=NB(N)C(=S)OC  119.5 ± 0.6  +24.2 ± 0.6
C=C1CC1(CC)SC>>C=S.CCC1=C(C)C1  52.7 ± 0.6  +37.5 ± 0.6
CC(C=O)P(C)O>>C/C=C\O.CP=O  27.5 ± 0.5  +30.6 ± 0.5
CC(C=O)P(C)O>>C/C=C\O.C=PO  44.5 ± 0.5  +35.5 ± 0.5
CC(C=O)P(C)O>>C/C(=C/O)P(C)O  63.4 ± 0.5  +4.9 ± 0.5
CC(C=O)P(C)O>>C=PC(C)C=O.O  66.9 ± 0.5  +36.8 ± 0.5
CC(C=O)P(C)O>>CCC=O.CP=O  72.4 ± 0.5  +22.1 ± 0.5
CC(C)(N=O)C(=N)C#CN>>CC(C)=NO.N#CC#CN  28.7 ± 0.7  -10.2 ± 0.7
CC(C)(N=O)C(=N)C#CN>>CC(C)(N=O)C(N)=C=C=N  42.5 ± 0.7  -1.4 ± 0.7
CC(C)(N=O)C(=N)C#CN>>CC(C)(N=O)C(=N)C=C=N  77.9 ± 0.7  -11.0 ± 0.7
CO/C(C=O)=C(/C)C(C)=N>>C=C(C(C)=N)/C(=C\O)OC  36.3 ± 0.7  +4.7 ± 0.7
CO/C(C=O)=C(/C)C(C)=N>>CN/C(C)=C(/C)C(=O)C=O  59.0 ± 0.7  -18.9 ± 0.7